Isomers by computed energy, eV (gas phase, no zero-point energy; best shapes found; ±0.016 eV)

| isomer | energy |
|---|---|
| C/C([O-])=C/Cl | 0.00 |
| C/C(O)=[C-]/Cl | 1.25 |
| [CH2-]/C(O)=C/Cl | 1.26 |